Isomers, calculated energies in kcal/mol (electronic energies, gas phase; best shapes found; from a machine-learned potential, ±0.5 kcal/mol)

CC1(F)NCOC1=O  0
C=[NH+]/C(F)=C(/[O-])OC  46
COCNC(F)=C=O  59
CO/C=[NH+]\C(F)=C\[O-]  71

CC(=O)C(S)ON  0
C[C@]1(O)S[C@H]1ON  6
C=C(O)C(S)ON  10
NO/C=C(\O)CS  12